Lowest calculated barriers found (gas phase, no zero-point energy; relative to separate molecules; from a machine-learned potential)

reaction, barrier, reaction energy (kcal/mol)
C=Cc1ccc(N)cc1.C=[N+](C)[O-] >> CN1CC(c2ccc(N)cc2)CO1  13.8 ± 0.9  -28.6 ± 0.9
C#CCC=C.C=[N+](C)[O-] >> C=CCC1=CCN(C)O1  13.3 ± 0.6  -47.7 ± 0.6
C#CCC=C.C=[N+](C)[O-] >> C#CCC1CON(C)C1  13.5 ± 0.7  -31.4 ± 0.7
C#CCC=C.C=[N+](C)[O-] >> C#CCC1CCN(C)O1  14.0 ± 0.7  -34.2 ± 0.6
C#CCC=C.C=[N+](C)[O-] >> C=CCC1=CON(C)C1  17.4 ± 0.7  -45.1 ± 0.6
C#CCC=C.C=[N+](C)[O-] >> C#C/C=C/C[N+](C)(C)[O-]  32.9 ± 2.1  -5.7 ± 0.6